Isomers by computed energy, kJ/mol (gas phase, no zero-point energy; best shapes found; ±5 kJ/mol)

isomer,energy
CS(=O)(=O)COC(=N)Cc1ccc(N)cc1,0
CS(=O)(=O)COC(=N)CC1=CCC(=N)C=C1,118
CS(=O)(O)=COC(=N)Cc1ccc(N)cc1,224